Calculated reactions and barriers (gas phase, no zero-point energy; reactants and products apart; closed-shell steps only)

reactant: C[Si](C)(O)[C:2](N)([CH3:1])[Br:3]
product: C[Si](C)(O)[C:2](N)=[CH2:1].[BrH:3]
bonds: broken C1–H4, C2–Br3; formed Br3–H4
barrier: 21.7 ± 0.6 kcal/mol
reaction energy: 24.4 ± 0.6 kcal/mol

reactant: C[C:1](N)([Br:2])[Si:3](C)(C)[OH:4]
product: C[C:1](N)([Si:3](C)(C)[Br:2])[OH:4]
bonds: broken C1–Br2, Si3–O4; formed C1–O4, Br2–Si3
barrier: 25.8 ± 0.6 kcal/mol
reaction energy: 9.5 ± 0.6 kcal/mol

reactant: C[C:1](N)([Br:2])[Si:3](C)(O)[CH3:4]
product: C[C:1](N)([Si:3](C)(O)[Br:2])[CH3:4]
bonds: broken C1–Br2, Si3–C4; formed C1–C4, Br2–Si3
barrier: 26.6 ± 0.6 kcal/mol
reaction energy: -19.5 ± 0.6 kcal/mol

reactant: C[Si](C)(O)[C:2](N)([CH3:1])[Br:3]
product: C[Si](C)(O)[CH:2](N)[CH2:1][Br:3]
bonds: broken C1–H4, C2–Br3; formed C1–Br3, C2–H4
barrier: 50.7 ± 0.6 kcal/mol
reaction energy: 9.2 ± 0.6 kcal/mol

reactant: C[C:1](N)([Br:2])[Si:3](C)([CH3:4])[OH:5]
product: C[C:1](=[NH2+])[Si:3](C)([Br:2])[O-:5].[CH4:4]
bonds: broken C1–Br2, Si3–C4, O5–H6; formed Br2–Si3, C4–H6
barrier: 69.5 ± 0.6 kcal/mol
reaction energy: 18.2 ± 0.6 kcal/mol

reactant: C[C:1](Br)([NH2:2])[Si:3](C)(C)[OH:4]
product: C[CH:1](Br)[NH2+:2][Si:3](C)(C)[O-:4]
bonds: broken C1–Si3, O4–H5; formed C1–H5, N2–Si3
barrier: 74.2 ± 0.6 kcal/mol
reaction energy: 17.8 ± 0.6 kcal/mol

reactant: COC(N=[C:2]=C=O)=[S:1]
product: COC1=N[C:2](=C=O)[S:1]1
bonds: formed S1–C2
barrier: 20.5 ± 2.1 kcal/mol
reaction energy: -12.8 ± 0.6 kcal/mol

reactant: CO[C:1](=S)[N:2]=[C:3]=[C:4]=O
product: CO[C:1](=S)[C:3]#[N:2].[O+]#[C-:4]
bonds: broken C1–N2, C3–C4; formed C1–C3
barrier: 37.7 ± 0.6 kcal/mol
reaction energy: -40.3 ± 0.6 kcal/mol

reactant: O=C=[C:4]=N[C:3](=S)[O:2][CH3:1]
product: O=C=[CH:4]N=[C:3]=S.[CH2:1]=[O:2]
bonds: broken C1–H5, O2–C3; formed C4–H5
barrier: 41.3 ± 2.1 kcal/mol
reaction energy: -13.8 ± 0.6 kcal/mol

reactant: C[O:1][C:2](=S)N=[C:3]=C=O
product: C[O:1][C:3](=C=O)N=[C:2]=S
bonds: broken O1–C2; formed O1–C3
barrier: 47.4 ± 2.1 kcal/mol
reaction energy: -19.2 ± 0.6 kcal/mol

reactant: O=C=C=NC([O:2][CH3:1])=[S:3]
product: O=C=C=NC(=[O:2])[S:3][CH3:1]
bonds: broken C1–O2; formed C1–S3
barrier: 50.1 ± 0.6 kcal/mol
reaction energy: -14.7 ± 0.6 kcal/mol

reactant: C=[C:1]=C(Cl)N[CH2:2]C=O
product: C=[CH:1]/C(Cl)=[NH+]\[CH:2]=C/[O-]
bonds: broken C2–H3; formed C1–H3
barrier: 31.0 ± 0.6 kcal/mol
reaction energy: -9.3 ± 0.6 kcal/mol

reactant: C=[C:1]=C(Cl)[NH:2]C[CH:3]=[O:4]
product: C=[C:1]1C(Cl)=[N:2]C[CH:3]1[OH:4]
bonds: broken N2–H5; formed C1–C3, O4–H5
barrier: 44.0 ± 0.6 kcal/mol
reaction energy: -32.2 ± 0.6 kcal/mol

reactant: C=[C:1]=C(Cl)[NH:2]CC=O
product: C=[CH:1]/C(Cl)=[N:2]/CC=O
bonds: broken N2–H3; formed C1–H3
barrier: 48.7 ± 0.6 kcal/mol
reaction energy: -24.5 ± 0.6 kcal/mol

reactant: C=C=C(Cl)N[CH2:1]C=[O:2]
product: C=C=C(Cl)N/[CH:1]=C/[OH:2]
bonds: broken C1–H3; formed O2–H3
barrier: 70.2 ± 0.6 kcal/mol
reaction energy: 9.6 ± 0.6 kcal/mol

reactant: C/[CH:2]=[C:3](\F)N=O.ClC1N=C[C:1]O1
product: C[C@H:2]1[C@:1]2(C=N[C@@H](Cl)O2)[C@:3]1(F)N=O
bonds: formed C1–C2, C1–C3
barrier: 0.7 ± 0.8 kcal/mol
reaction energy: -55.0 ± 0.8 kcal/mol

reactant: ClC1N=C[C:1]O1.O=N/C(F)=C/[CH3:2]
product: O=N/C(F)=C/[CH2:2][C@@H:1]1C=N[C@@H](Cl)O1
bonds: broken C2–H3; formed C1–C2, C1–H3
barrier: 14.6 ± 0.9 kcal/mol
reaction energy: -65.8 ± 0.8 kcal/mol

reactant: CC(C)[N:3](CCP)[S:2][CH3:1]
product: CC(C)[NH:3]CCP.[CH2:1]=[S:2]
bonds: broken C1–H4, S2–N3; formed N3–H4
barrier: 51.0 ± 0.6 kcal/mol
reaction energy: 18.2 ± 0.6 kcal/mol

reactant: CS[N:1](C(C)C)[CH2:2][CH2:3][PH2:4]
product: CS[N:1](C(C)C)[PH2:4].[CH2:2]=[CH2:3]
bonds: broken N1–C2, C3–P4; formed N1–P4
barrier: 67.0 ± 0.6 kcal/mol
reaction energy: 16.9 ± 0.6 kcal/mol

reactant: CSN(C(C)C)[CH2:1][CH2:2][PH2:3]
product: CSN(C(C)C)[CH3:1].[CH2:2]=[PH:3]
bonds: broken C1–C2, P3–H4; formed C1–H4
barrier: 73.9 ± 0.6 kcal/mol
reaction energy: 25.1 ± 0.6 kcal/mol

reactant: CS[N:1](CCP)[CH:2](C)[CH3:3]
product: CS[NH:1]CCP.C[CH:2]=[CH2:3]
bonds: broken N1–C2, C3–H4; formed N1–H4
barrier: 76.1 ± 0.6 kcal/mol
reaction energy: 20.8 ± 0.6 kcal/mol

reactant: CC1=C(Cl)[C@@H:1]2O[C@H:4]1[C@H:3](N)[O:2]2
product: Cc1c(Cl)[cH:1]o[cH:4]1.N[CH:3]=[O:2]
bonds: broken C1–O2, C3–C4
barrier: 25.5 ± 0.7 kcal/mol
reaction energy: -12.3 ± 0.7 kcal/mol

reactant: C[C:1]1=C(Cl)[C@H:2]2O[C@@H](N)[C@@H]1[O:3]2
product: C[C@@:1]12C(Cl)=[CH:2]O[C@@H](N)[C@@H]1[O:3]2
bonds: broken C2–O3; formed C1–O3
barrier: 50.1 ± 0.7 kcal/mol
reaction energy: 9.2 ± 0.7 kcal/mol

reactant: CC1=[C:1](Cl)[C@H]2O[C@@H](N)[C@@H:2]1[O:3]2
product: CC1=[CH:2][C@H](N)O[C@@H]2[C@@:1]1(Cl)[O:3]2
bonds: broken C2–O3; formed C1–O3
barrier: 51.9 ± 2.1 kcal/mol
reaction energy: 6.2 ± 0.7 kcal/mol

reactant: CC1=[C:1](Cl)[C@H:2]2[O:3][C@@H](N)[C@@H:4]1[O:5]2
product: CC1=[CH:4][C@H](N)[O:3][C@@:1]1(Cl)[CH:2]=[O:5]
bonds: broken C2–O3, C4–O5; formed C1–O3
barrier: 56.6 ± 0.7 kcal/mol
reaction energy: -10.3 ± 0.7 kcal/mol

reactant: CC1=C(Cl)[C@@H]2O[C@H]1[C@H:2]([NH2:3])[O:1]2
product: CC1=C(Cl)[C@@H]([OH:1])O[C@H]1[CH:2]=[NH:3]
bonds: broken O1–C2, N3–H4; formed O1–H4
barrier: 61.7 ± 0.7 kcal/mol
reaction energy: -4.6 ± 0.7 kcal/mol

reactant: CO[CH:3]([C:2](=O)/C=[N:1]/C)[OH:4]
product: CO[CH:3]=[O:4].C[NH:1]C=[C:2]=O
bonds: broken C2–C3, O4–H5; formed N1–H5
barrier: 41.5 ± 0.7 kcal/mol
reaction energy: 15.8 ± 0.6 kcal/mol

reactant: C/N=C/C(=O)[CH:1]([OH:2])[O:3]C
product: C/N=C/C(=O)[CH:1]=[O:2].C[OH:3]
bonds: broken C1–O3, O2–H4; formed O3–H4
barrier: 50.6 ± 0.6 kcal/mol
reaction energy: 22.5 ± 0.6 kcal/mol

reactant: CO[CH:3](C(/C=[N:1]/C)=[O:2])[OH:4]
product: CO[C:3](/C(=C\[NH:1]C)[OH:2])=[O:4]
bonds: broken C3–H5, O4–H6; formed N1–H5, O2–H6
barrier: 53.1 ± 0.6 kcal/mol
reaction energy: -18.0 ± 0.6 kcal/mol

reactant: C/N=C/C(=[O:1])[CH:2](O)[O:3][CH3:4]
product: C/N=C/C([OH:1])=[CH:2]/O.[O:3]=[CH2:4]
bonds: broken C2–O3, C4–H5; formed O1–H5
barrier: 57.9 ± 0.7 kcal/mol
reaction energy: 25.5 ± 0.6 kcal/mol

reactant: C/N=[CH:1]/C(C(O)OC)=[O:2]
product: CN=[C:1]=C(C(O)OC)[OH:2]
bonds: broken C1–H3; formed O2–H3
barrier: 72.8 ± 0.6 kcal/mol
reaction energy: 23.3 ± 0.6 kcal/mol

reactant: COC(O)C(/C=N/[CH3:1])=[O:2]
product: COC(O)/C(=C\N=[CH2:1])[OH:2]
bonds: broken C1–H3; formed O2–H3
barrier: 90.8 ± 0.6 kcal/mol
reaction energy: 8.5 ± 0.6 kcal/mol

reactant: CN(O)[C@:1](C)(C#C[C@@H:3]1C[O:4]1)[SiH3:2]
product: CN(O)[C:1](C)=C=C=[CH:3]C[O:4][SiH3:2]
bonds: broken C1–Si2, C3–O4; formed Si2–O4
barrier: 46.4 ± 0.8 kcal/mol
reaction energy: -34.2 ± 0.8 kcal/mol

reactant: CN(O)[C@@](C)([SiH3])C#C[C@@H:1]1[CH2:2][O:3]1
product: CN(O)C(C)([SiH3])C#C[C:1]([CH3:2])=[O:3]
bonds: broken C1–H4, C2–O3; formed C2–H4
barrier: 66.8 ± 2.2 kcal/mol
reaction energy: -29.3 ± 0.8 kcal/mol

reactant: CN(CF)[CH:1]([OH:2])[Cl:3]
product: CN(CF)[CH:1]=[O:2].[ClH:3]
bonds: broken C1–Cl3, O2–H4; formed Cl3–H4
barrier: 8.1 ± 0.5 kcal/mol
reaction energy: -5.4 ± 0.5 kcal/mol

reactant: C[N:1](CF)[CH:2](Cl)[OH:3]
product: C[NH:1]CF.Cl[CH:2]=[O:3]
bonds: broken N1–C2, O3–H4; formed N1–H4
barrier: 39.0 ± 0.5 kcal/mol
reaction energy: 9.2 ± 0.5 kcal/mol

reactant: C[N:1]([CH2:2]F)[CH:3](O)[Cl:4]
product: C/[N:1]=[CH:3]\O.F[CH2:2][Cl:4]
bonds: broken N1–C2, C3–Cl4; formed C2–Cl4
barrier: 73.0 ± 0.5 kcal/mol
reaction energy: 16.8 ± 0.5 kcal/mol

reactant: CN(CF)[CH:1](Cl)[OH:2]
product: CN(CF)[C:1](Cl)=[O:2].[H:3][H:4]
bonds: broken C1–H3, O2–H4; formed H3–H4
barrier: 83.2 ± 0.5 kcal/mol
reaction energy: 9.2 ± 0.5 kcal/mol

reactant: FC[N:2]([CH3:1])[CH:3](Cl)[OH:4]
product: FC/[N:2]=[CH:3]\Cl.[CH3:1][OH:4]
bonds: broken C1–N2, C3–O4; formed C1–O4
barrier: 91.0 ± 0.5 kcal/mol
reaction energy: 23.1 ± 0.5 kcal/mol

reactant: C#C[C@H](Br)[C@H:1]1[CH2:2][CH2:3]C=C(Cl)[NH:4]1
product: C#CC(Br)[CH:1]=[CH2:2].ClC(C=[CH2:3])=[NH:4]
bonds: broken C1–N4, C2–C3
barrier: 59.0 ± 0.8 kcal/mol
reaction energy: 35.4 ± 0.8 kcal/mol

reactant: C#C[C@H:1](Br)[C@H:2]1CCC=C(Cl)[NH:3]1
product: C#C[CH2:1]Br.ClC1=CCC[CH:2]=[N:3]1
bonds: broken C1–C2, N3–H4; formed C1–H4
barrier: 76.8 ± 0.8 kcal/mol
reaction energy: 24.4 ± 0.8 kcal/mol

reactant: C#C[C@H](Br)[C@H:1]1[CH2:2]CC=C(Cl)[NH:3]1
product: C#CC(Br)/[CH:1]=[N:3]/C(Cl)=C\C[CH3:2]
bonds: broken C1–C2, N3–H4; formed C2–H4
barrier: 106.0 ± 0.8 kcal/mol
reaction energy: 16.8 ± 0.8 kcal/mol

reactant: CC(O)(S)[CH:4]=[CH2:3].O[CH:2](O)C=[O:1]
product: C[C@](O)(S)[C@@H:4]([O:1]C=[C:2](O)O)[CH3:3]
bonds: broken C2–H5; formed O1–C4, H5–C3
barrier: 35.2 ± 0.8 kcal/mol
reaction energy: -14.1 ± 0.8 kcal/mol

reactant: CC(O)(S)[CH:3]=[CH2:2].O=CC(O)[OH:1]
product: C[C@](O)(S)[CH2:3][CH2:2][O:1][C@@H](O)C=O
bonds: broken O1–H4; formed O1–C2, H4–C3
barrier: 54.6 ± 0.8 kcal/mol
reaction energy: -13.2 ± 0.8 kcal/mol

reactant: CC(O)(S)[CH:3]=[CH2:2].O=CC(O)[OH:1]
product: C[C@](O)(S)[C@H:3]([O:1][C@@H](O)C=O)[CH3:2]
bonds: broken O1–H4; formed O1–C3, H4–C2
barrier: 55.1 ± 0.8 kcal/mol
reaction energy: -18.8 ± 0.8 kcal/mol

reactant: CC(O)(S)[CH:3]=[CH2:2].O=CC(O)[OH:1]
product: C[C@](O)(S)[CH2:3][CH2:2][O:1][C@H](O)C=O
bonds: broken O1–H4; formed O1–C2, H4–C3
barrier: 59.4 ± 0.8 kcal/mol
reaction energy: -12.0 ± 0.8 kcal/mol

reactant: C=CC(C)(S)[OH:3].O=[CH:1][CH:2](O)O
product: C=CC(C)(S)[O:3][CH:1]=O.O[CH2:2]O
bonds: broken C1–C2, O3–H4; formed C1–O3, C2–H4
barrier: 72.4 ± 0.8 kcal/mol
reaction energy: -7.5 ± 0.8 kcal/mol

reactant: C=C1C(=N)[C@@H:1]([NH2:2])[C@H:3](C)N1N
product: C=C(C(=N)[CH:1]=[NH:2])N(N)[CH2:3]C
bonds: broken C1–C3, N2–H4; formed C3–H4
barrier: 103.0 ± 0.7 kcal/mol
reaction energy: 21.1 ± 0.7 kcal/mol

reactant: C=[C:1]1N(N)[C@@H](C)[C@H](N)[C:2]1=[NH:3]
product: C=[CH:1]N(N)[C@@H](C)[C@H](N)[C:2]#[N:3]
bonds: broken C1–C2, N3–H4; formed C1–H4
barrier: 103.0 ± 0.7 kcal/mol
reaction energy: 9.2 ± 0.7 kcal/mol